Lowest calculated barriers found (electronic energies, gas phase; products apart, ions in contact; closed-shell steps only; machine-learned potential)

Reactions of CC(=O)C/[O+]=C\C(N)=O

| product | barrier (kcal/mol) | reaction energy (kcal/mol) |
|---|---|---|
| CC(=O)COC=[NH2+].[C-]#[O+] | 25.4 ± 0.6 | -27.0 ± 0.6 |
| CC(=O)C[O+]=C=C(N)O | 50.3 ± 0.6 | 17.0 ± 0.6 |

Reactions of O=C1CC2C(Cl)=NCN12

| product | barrier (kcal/mol) | reaction energy (kcal/mol) |
|---|---|---|
| C=C=O.ClC1=NCN=C1 | 57.9 ± 0.7 | 25.2 ± 0.6 |
| C=C/C(Cl)=N\CN=C=O | 68.3 ± 0.6 | 6.7 ± 0.6 |
| O=C=CC1NCN=C1Cl | 83.7 ± 0.6 | 14.3 ± 0.6 |
| OC1=CC2C(Cl)=NCN12 | 86.0 ± 0.6 | 28.4 ± 0.6 |

Reactions of O=C1CCNC1S

| product | barrier (kcal/mol) | reaction energy (kcal/mol) |
|---|---|---|
| O=C1CC[NH2+]C1[S-] | 30.4 ± 0.5 | 21.3 ± 0.5 |
| O[C@]12CCN[C@H]1S2 | 37.3 ± 0.5 | 5.9 ± 0.5 |
| CC/[NH+]=C\C(=O)[S-] | 70.1 ± 0.6 | 13.8 ± 0.5 |
| OC1=CCNC1S | 79.6 ± 0.5 | 10.4 ± 0.5 |
| O[C@]12CCN1[C@@H]2S | 85.9 ± 0.5 | 40.4 ± 0.5 |

Reactions of CC1=NC(C=N)N(C)P1C

| product | barrier (kcal/mol) | reaction energy (kcal/mol) |
|---|---|---|
| C#N.CC1N=CN(C)P1C | 47.0 ± 0.7 | 4.0 ± 0.7 |
| C.Cc1nc(C=N)n(C)p1 | 58.1 ± 0.7 | -12.1 ± 0.7 |
| C=NP(C)C(C)/N=C/C=N | 72.9 ± 2.1 | 17.3 ± 0.7 |
| C=C1NC(C=N)N(C)P1C | 73.4 ± 0.7 | 8.9 ± 0.7 |

Reactions of C=C1C[C@H](F)[C@H](O)[C@@H]1C

| product | barrier (kcal/mol) | reaction energy (kcal/mol) |
|---|---|---|
| C/C=C(\C)CC(F)C=O | 50.7 ± 0.6 | 9.3 ± 0.6 |
| C=C1C=C[C@H](O)[C@@H]1C.F | 61.4 ± 0.6 | 10.3 ± 0.6 |
| C[C@H]1[C@@]2(O)[C@@H](F)C[C@@]12C | 82.0 ± 2.1 | 25.6 ± 0.6 |
| C[C@@]12C[C@H](F)[C@H](O)[C@@H]1C2 | 83.8 ± 2.1 | 4.5 ± 0.6 |

Reactions of CC[C@H](OC(=S)Br)[C@@H]1OCS1

| product | barrier (kcal/mol) | reaction energy (kcal/mol) |
|---|---|---|
| C=S.CCC(C=O)OC(=S)Br | 37.8 ± 0.8 | 11.2 ± 0.8 |
| C=O.CCC(C=S)OC(=S)Br | 40.5 ± 0.8 | 13.0 ± 0.8 |
| CC/C=C1\OCS1.O=C(S)Br | 42.1 ± 0.8 | 4.2 ± 0.8 |
| CCC(=O)C1OCS1.S=CBr | 72.7 ± 0.8 | 16.3 ± 0.8 |